Dissociation, calculated (gas phase, electronic energies; products in contact; closed-shell steps only)

(barrier, reaction energy; kcal/mol)
[N-]=[N+]=NC([O-])(CF)OO>>O=C(CF)OO.[N-]=[N+]=[N-]  1.6 ± 0.6  -13.3 ± 0.7
CC(=O)OC1(N)[CH-]C1>>CC(=O)[O-].NC1=CC1  4.1 ± 0.6  -27.8 ± 0.6
C/C(=C/N)CBr>>C=C(C)C=[NH2+].[Br-]  14.9 ± 0.4  11.7 ± 0.5
[N-]=[N+]=NC([O-])(CF)OO>>[N-]=[N+]=NC(=O)CF.[O-]O  33.7 ± 0.6  27.3 ± 0.7
CC(OCO)N1CCNC1>>C/C=[N+]1\CCNC1.[O-]CO  42.5 ± 0.7  37.9 ± 0.7
CCC1C=C1SNN>>CCC1C=C1[S-].N=[NH2+]  43.0 ± 2.1  41.9 ± 2.1